Computed reactions, easiest found (gas phase, no zero-point energy; reactants and products apart; closed-shell steps only; from a machine-learned potential)

**N=C1N=CNC(=S)C1=C=S**

| product | reaction energy (kJ/mol) | barrier (kJ/mol) |
|---|---|---|
| N=C1N=CN=C(S)C1=C=S | 49 ± 3 | 155 ± 3 |
| N#CC(=C=S)C(=S)NC=N | 81 ± 3 | 277 ± 3 |
| NC1=NC=NC(=S)C1=C=S | 9 ± 3 | 395 ± 3 |

**C1=CCC=C1.NCCCl**

| product | reaction energy (kJ/mol) | barrier (kJ/mol) |
|---|---|---|
| ClCCNC1C=CCC1 | -58 ± 3 | 185 ± 3 |
| NC[C@@H](Cl)[C@H]1C=CCC1 | -87 ± 3 | 218 ± 3 |
| NC[C@@H](Cl)[C@@H]1C=CCC1 | -87 ± 3 | 227 ± 9 |
| NC(CCl)C1CC=CC1 | -83 ± 3 | 374 ± 3 |

**C=P(C)(C)C.OB(O)CCl**

| product | reaction energy (kJ/mol) | barrier (kJ/mol) |
|---|---|---|
| CP(C)(C)(C)OB(O)CCl | -106 ± 3 | -35 ± 3 |
| C[PH](C)(C)CC(Cl)B(O)O | 24 ± 3 | 385 ± 3 |

**C#N.FCCl**

| product | reaction energy (kJ/mol) | barrier (kJ/mol) |
|---|---|---|
| FC/N=C\Cl | -39 ± 1 | 258 ± 2 |
| F/C=N\CCl | -40 ± 1 | 329 ± 2 |

**O=C1C(F)CN1F**

| product | reaction energy (kJ/mol) | barrier (kJ/mol) |
|---|---|---|
| O=C(F)N1CC1F | -208 ± 2 | 180 ± 9 |
| C=CF.O=C=NF | 92 ± 2 | 180 ± 2 |
| C=NF.O=C=CF | 140 ± 2 | 240 ± 2 |
| F.O=C1N=CC1F | -119 ± 2 | 240 ± 2 |
| F.O=C1C=CN1F | 65 ± 2 | 312 ± 2 |

**C#CC1(CC)CCN1**

| product | reaction energy (kJ/mol) | barrier (kJ/mol) |
|---|---|---|
| C#CC(=C)CC.C=N | 58 ± 2 | 224 ± 9 |
| CCC12[C-]=C[NH+]1CC2 | 209 ± 2 | 241 ± 2 |
| C#C.CCC1=NCC1 | 84 ± 2 | 280 ± 3 |
| C#C/C(=C/C)CCN | -42 ± 2 | 302 ± 2 |

**F.FCCCl**

| product | reaction energy (kJ/mol) | barrier (kJ/mol) |
|---|---|---|
| Cl.FCCF | 26 ± 1 | 261 ± 2 |
| CC(F)Cl.F | -19 ± 1 | 275 ± 2 |

**C/C=N/[C@@H]1N[C@H](C)[C@H](C)CO1**

| product | reaction energy (kJ/mol) | barrier (kJ/mol) |
|---|---|---|
| C/C=N/C=N/[C@H](C)[C@H](C)CO | 27 ± 3 | 216 ± 3 |
| CC=N.C[C@@H]1COC=N[C@@H]1C | 49 ± 3 | 250 ± 3 |
| C=C/N=C\OC[C@@H](C)[C@@H](C)N | 70 ± 3 | 290 ± 3 |
| C=CN[C@@H]1N[C@H](C)[C@H](C)CO1 | 13 ± 3 | 308 ± 3 |